Lowest calculated barriers found (gas phase, electronic energies; reactants and products apart; machine-learned potential)

reaction, barrier, reaction energy (kcal/mol)
N/C(=C\CS)CF -> C=CC(=N)CF.S | 35 ± 1 | 19 ± 1
N/C(=C\CS)CF -> N=C(CF)CCS | 43 ± 1 | 0 ± 1
CC1BOSC1.COC(O)CF -> COB1OSCC1C.OCCF | 52 ± 1 | -39 ± 1
CC1BOSC1.COC(O)CF -> CC1CSOB1F.COC(C)O | 53 ± 1 | -54 ± 1
CC1BOSC1.COC(O)CF -> C=CCSOBF.COC(C)O | 72 ± 2 | -28 ± 1
C1#[PH]CC=C1.CS[Si](C)(O)P -> CS[Si@](O)(P)C[C@@H]1C=CCP1 | 16 ± 1 | -74 ± 1
C1#[PH]CC=C1.CS[Si](C)(O)P -> CS[Si@](O)(P)C[C@H]1C=CCP1 | 34 ± 1 | -74 ± 1